[R]C=CCBr (loss of hydrogen bromide): computed barriers against R (gas phase, no zero-point energy; closed-shell steps only; lowest routes found; machine-learned potential)

R = methoxycarbonyl: COC(=O)/C=C/CBr → Br.C=C=CC(=O)OC

barrier, kJ/mol
ClC/C=C/CBr → Br.C=C=CCCl: 253 ± 9
COC(=O)/C=C/CBr → Br.C=C=CC(=O)OC: 256 ± 9
OB(O)/C=C/CBr → Br.C=C=CB(O)O: 246 ± 9
BrC/C=C/C1CCC1 → Br.C=C=CC1CCC1: 242 ± 9
COC/C=C/CBr → Br.C=C=CCOC: 249 ± 9
CC(=O)O/C=C/CBr → Br.C=C=COC(C)=O: 235 ± 9